Lowest calculated barriers found (electronic energies, gas phase; reactants and products apart; closed-shell steps only)

**COCC(N)(O)O**

| product | barrier (kcal/mol) | reaction energy (kcal/mol) | kind |
|---|---|---|---|
| COCC(=O)O.N | 35.8 ± 0.5 | -0.4 ± 0.5 | loss of ammonia |
| COCC(N)=O.O | 36.2 ± 0.5 | -4.2 ± 0.5 | loss of water |
| COCC(=N)O.O | 50.3 ± 0.5 | +8.0 ± 0.5 | loss of water |
| COC.N=C(O)O | 64.6 ± 0.5 | +11.8 ± 0.5 |  |
| COC.NC(=O)O | 64.7 ± 0.5 | -6.8 ± 0.5 |  |

**N#CC1(Br)CC1**

| product | barrier (kcal/mol) | reaction energy (kcal/mol) | kind |
|---|---|---|---|
| C=C(C#N)CBr | 56.6 ± 2.1 | -10.4 ± 0.4 |  |
| BrC1=NC12CC2 | 78.9 ± 2.1 | +48.2 ± 0.4 |  |

**NC(=O)CC1=CNO1**

| product | barrier (kcal/mol) | reaction energy (kcal/mol) | kind |
|---|---|---|---|
| N=CC(=O)CC(N)=O | 19.5 ± 0.6 | -59.4 ± 0.6 | ring opening |
| N=C(O)CC1=CNO1 | 47.6 ± 0.6 | +12.8 ± 0.6 | [1,3] hydrogen shift |
| C=C1CNO1.N=C=O | 48.7 ± 0.6 | +16.0 ± 0.6 | loss of isocyanic acid |
| NC(=O)CC1[C]NO1 | 61.7 ± 0.6 | +29.1 ± 0.6 | [1,2] hydrogen shift |

**C=CSC(C)(O)Cl**

| product | barrier (kcal/mol) | reaction energy (kcal/mol) | kind |
|---|---|---|---|
| C=CSC(C)=O.Cl | 26.1 ± 0.5 | -1.9 ± 0.5 | loss of hydrogen chloride |
| CC(=O)Cl.CC=S | 31.1 ± 0.5 | +1.4 ± 0.5 |  |
| C=CSC(=C)O.Cl | 33.0 ± 0.5 | +18.6 ± 0.5 | loss of hydrogen chloride |
| C=C(O)Cl.CC=S | 53.1 ± 0.5 | +22.0 ± 0.5 |  |
| C=C(O)Cl.C=CS | 62.8 ± 0.5 | +24.8 ± 0.5 |  |

**C/C=N\Cl.C=CSCCF**

| product | barrier (kcal/mol) | reaction energy (kcal/mol) | kind |
|---|---|---|---|
| C=CN(Cl)C(C)SCCF | 35.2 ± 0.7 | -11.3 ± 0.7 | addition |
| C=CN(Cl)CCSCCF | 44.4 ± 0.7 | -9.5 ± 0.7 | addition |
| FCCSCCC/C=N\Cl | 80.4 ± 0.8 | -22.2 ± 0.7 | addition |

**C[C@]1(O)CS[C@H]1O**

| product | barrier (kcal/mol) | reaction energy (kcal/mol) | kind |
|---|---|---|---|
| CC(O)(C=O)CS | 43.3 ± 0.5 | -2.6 ± 0.5 |  |
| CSC(O)C(C)=O | 77.8 ± 0.5 | -7.2 ± 0.5 |  |

**C/C=C(/Cl)Br.FCF**

| product | barrier (kcal/mol) | reaction energy (kcal/mol) | kind |
|---|---|---|---|
| C[C@H](CF)[C@@](F)(Cl)Br | 92.6 ± 0.6 | -20.1 ± 0.6 |  |

**C=CN1OC1F.CN1C=C1N**

| product | barrier (kcal/mol) | reaction energy (kcal/mol) | kind |
|---|---|---|---|
| C/N=C(\N)[C@H]1C[C@H]1N1O[C@H]1F | 5.2 ± 0.8 | -82.8 ± 0.8 |  |